Loss of methanethiol, calculated (gas phase, electronic energies; products apart; closed-shell steps only)

reaction energy, barrier in kJ/mol
CSS/C=C\O | CS.O=CC=S | +109 ± 2 | 136 ± 2
CNC(F)CSC | CN1CC1F.CS | +168 ± 2 | 404 ± 9
CS[C@@]1(C)N[C@@H]1N | C=C1NC1N.CS | +140 ± 2 | 311 ± 2
COCOC(C)(S)SC | COCOC(C)=S.CS | +20 ± 3 | 144 ± 3
CC[C@@H](C)[C@@H](N)SC | CC/C(C)=C\N.CS | +82 ± 2 | 236 ± 2
CC[C@@H](C)[C@@H](N)SC | CCC(C)C=N.CS | +79 ± 2 | 216 ± 2
CSC1(N)CC(F)=CO1 | CS.N=C1CC(F)=CO1 | +52 ± 3 | 186 ± 3